Lowest calculated barriers found (electronic energies, gas phase; relative to the pair in contact; products in contact; from a machine-learned potential, ±0.5 kcal/mol)

reaction, barrier, reaction energy (kcal/mol)
NC(=O)CBr.[Cl-]>>NC(=O)CCl.[Br-]  20.7  -4.6
NC(=O)CBr.[Cl-]>>Cl.O=C1CN1.[Br-]  55.1  37.3
NC(=O)CBr.[Cl-]>>CBr.N=C([O-])Cl  77.4  31.9
NC(=O)CBr.[Cl-]>>CBr.N=C=O.[Cl-]  77.7  8.3